Computed reactions, easiest found (gas phase, electronic energies; reactants and products apart)

O=CCO.Oc1ccccc1
* O=C1C=CC=C[C@@H]1[C@@H](O)CO, barrier 23.6 ± 0.5 kcal/mol, reaction energy 1.1 ± 0.5 kcal/mol  (addition)
* O=C1C=CC=C[C@@H]1[C@H](O)CO, barrier 24.9 ± 0.5 kcal/mol, reaction energy 0.3 ± 0.5 kcal/mol  (addition)
* O=C1C=CC=CC1OCCO, barrier 59.5 ± 0.5 kcal/mol, reaction energy 17.5 ± 0.5 kcal/mol  (addition)
* O=C(CO)C1C=CCC(O)=C1, barrier 61.8 ± 0.6 kcal/mol, reaction energy 3.3 ± 0.5 kcal/mol  (addition)
* O=C(CO)C1C=CCC=C1O, barrier 62.4 ± 0.5 kcal/mol, reaction energy 3.8 ± 0.5 kcal/mol  (addition)
* O=CCOC1(O)C=CC=CC1, barrier 64.3 ± 0.5 kcal/mol, reaction energy 15.8 ± 0.5 kcal/mol  (addition)
* O=C[C@@H](O)[C@@H]1C=C(O)C=CC1, barrier 64.5 ± 2.1 kcal/mol, reaction energy 6.5 ± 0.5 kcal/mol  (addition)
* O=CCOC1C=CC=C(O)C1, barrier 67.0 ± 0.4 kcal/mol, reaction energy 20.6 ± 0.5 kcal/mol  (addition)
* CO.O=COc1ccccc1, barrier 73.5 ± 0.5 kcal/mol, reaction energy -2.9 ± 0.5 kcal/mol